Computed reactions, easiest found (electronic energies, gas phase; reactants and products apart; closed-shell steps only; from a machine-learned potential)

From CPC=C=CO
- C/P=C/C=C\O: activation energy 1.96 ± 0.02 eV, ΔE = -0.81 ± 0.02 eV  ([1,3] hydrogen shift)
- C#CCO.C=P: activation energy 2.10 ± 0.02 eV, ΔE = 1.50 ± 0.02 eV
- CP/C=C\C=O: activation energy 2.20 ± 0.02 eV, ΔE = -0.95 ± 0.02 eV  ([1,3] hydrogen shift)
- C#C/C=P/C.O: activation energy 2.85 ± 0.02 eV, ΔE = 0.50 ± 0.02 eV  (loss of water)
- C/C(C=P)=C\O: activation energy 3.20 ± 0.02 eV, ΔE = -0.77 ± 0.02 eV  ([1,3] shift of a group)
- C#CC(O)PC: activation energy 3.22 ± 0.02 eV, ΔE = 0.26 ± 0.02 eV  ([1,3] shift of a group)

From C=C(C#N)N(C)CC
- C/C=[N+](/C)[C-](C)C#N: activation energy 2.17 ± 0.02 eV, ΔE = 0.95 ± 0.02 eV  ([1,4] hydrogen shift)
- C/N=C(\C)C#N.C=C: activation energy 2.61 ± 0.03 eV, ΔE = 0.94 ± 0.02 eV  (loss of ethylene)
- CCN(C)C1=C=NC1: activation energy 3.45 ± 0.02 eV, ΔE = 3.25 ± 0.02 eV  (ring closure (ring of 4))
- C/C=N\C.C=C=C=N: activation energy 3.49 ± 0.03 eV, ΔE = 2.58 ± 0.02 eV
- C=C=C=N.C=NCC: activation energy 3.49 ± 0.02 eV, ΔE = 2.60 ± 0.02 eV
- C=C1C(=N)CCN1C: activation energy 3.99 ± 0.03 eV, ΔE = -0.19 ± 0.02 eV
- CN1CCCC1C#N: activation energy 4.71 ± 0.02 eV, ΔE = -0.54 ± 0.02 eV

From C/C=C(\F)C=O.FC12[BH2-][S+]1C2
- C/C=C(\F)COBC1(F)CS1: activation energy 0.26 ± 0.03 eV, ΔE = -2.05 ± 0.03 eV
- CCC(F)(C=O)[BH-]1[S+]2CC12F: activation energy 0.27 ± 0.03 eV, ΔE = -1.21 ± 0.03 eV  (addition)
- C[C@@H]([C@H](F)C=O)[C@]1(F)BSC1: activation energy 1.26 ± 0.09 eV, ΔE = -1.81 ± 0.03 eV

From C=C(C(C)N)N(C)CC
- C/N=C(/C)C(C)N.C=C: activation energy 2.50 ± 0.03 eV, ΔE = 0.80 ± 0.03 eV  (loss of ethylene)
- CCN(C)[C@@]1(C)N[C@@H]1C: activation energy 2.72 ± 0.03 eV, ΔE = 0.39 ± 0.03 eV
- C=[C-][NH+](C)CC.CC=N: activation energy 3.03 ± 0.03 eV, ΔE = 3.16 ± 0.03 eV
- C=CC(=C)N(C)CC.N: activation energy 3.30 ± 0.03 eV, ΔE = 0.62 ± 0.03 eV  (loss of ammonia)